Lowest calculated barriers found (electronic energies, gas phase; products apart; ±2 kJ/mol)

{
 "reactant": "N[C@H](Br)C=C=C1CS[C@H]2ON12",
 "reactions_kj_mol": [
  {
   "product": "Br.NC=C=C=C1CSC2ON12",
   "barrier": 144,
   "reaction_energy": 106,
   "type": "loss of hydrogen bromide"
  }
 ]
}

* * *

{
 "reactant": "CC1(C#N)SC1=O",
 "reactions_kj_mol": [
  {
   "product": "CC(=S)C#N.[C-]#[O+]",
   "barrier": 134,
   "reaction_energy": -1,
   "type": "retro-[2+1] cycloaddition"
  },
  {
   "product": "CC1(C#N)OC1=S",
   "barrier": 146,
   "reaction_energy": 74,
   "type": "[1,3] shift of a group"
  },
  {
   "product": "CC(=S)C(=O)C#N",
   "barrier": 233,
   "reaction_energy": 5
  },
  {
   "product": "CC(=O)C(=S)C#N",
   "barrier": 233,
   "reaction_energy": -2
  },
  {
   "product": "C=C(C#N)C(O)=S",
   "barrier": 236,
   "reaction_energy": -31
  }
 ]
}